Computed reactions and their energies (gas phase, no zero-point energy; reactants and products apart; ±0.8 kcal/mol)

# C/N=C(/C#CBr)C(N)F

| product | reaction energy (kcal/mol) |
|---|---|
| C/N=C(/C#CBr)C=N.F | +16 |

# C=C1NNC(S)SN1CNC

| product | reaction energy (kcal/mol) |
|---|---|
| C=C(NNC=S)N(S)CNC | -1 |
| C=C1N[NH2+]C([S-])SN1CNC | +21 |
| C=C1NN=CSN1CNC.S | +8 |
| CNCN1SC(S)NN=C1C | -15 |
| C=C(N)N(CNC)SC(=N)S | -23 |

# NC(Cl)=C=O.OC/C(O)=N\S

| product | reaction energy (kcal/mol) |
|---|---|
| N/C(Cl)=C([O-])\[N+](S)=C(/O)CO | -9 |
| NC(Cl)=C=O.O=C(CO)NS | -13 |
| NC(Cl)(C=O)N(S)C(=O)CO | -42 |
| N=C(Cl)C(=O)C(O)(CO)NS | -29 |